Computed activation energies (gas phase, electronic energies; relative to separate molecules; machine-learned potential)

product, barrier (kcal/mol)

# C/C(CF)=N/O.C/C=N/OC
CONC(C)O/N=C(/C)CF	45.9 ± 0.8

# N[C@@H]1C[C@@H]1C=O
N=CC/C=C\O	11.3 ± 0.4
NCCC=C=O	42.6 ± 0.5
N=CCCC=O	42.8 ± 2.1
NC1C=COC1	52.5 ± 0.4
NC/C=C\C=O	52.6 ± 0.4
O[C@@H]1N[C@@H]2C[C@H]12	63.0 ± 0.5
NC1C/C1=C\O	74.2 ± 0.4

# CC(N)N(C)C(N)=O
C/N=C(/N)O.CC=N	44.6 ± 0.6
CC(N)[NH+](C)C(=N)[O-]	45.6 ± 0.6
CC(N)N(C)C(=N)O	45.6 ± 0.6
CO/C(N)=N/C(C)N	77.5 ± 0.6

# CO[C@@]1(Cl)CSN[C@H]1CC=O
CO[C@@]1(Cl)CSN2[C@H](O)C[C@H]21	51.1 ± 0.8
CO[C@@](Cl)(C=S)[C@@H](N)CC=O	64.4 ± 0.8
CCl.O=CCC1NSCC1=O	69.2 ± 0.8

# C#CC(C)(CF)C(=C)O
C=C=C(C)CF.C=C=O	48.1 ± 0.6
C#CC(C)(CF)C(C)=O	59.6 ± 0.6
C#CC(C)CF.C=C=O	92.9 ± 0.6

# C=NC(O)/C=C/OC
C=N.CO/C=C/C=O	47.5 ± 0.6
C=COC.C=NC=O	74.3 ± 0.6
C=N[C@@H]1O[C@H]1COC	76.6 ± 0.6
C=NC=C=COC.O	76.8 ± 0.6